Computed barriers and reaction energies (gas phase, electronic energies; reactants and products apart; from a machine-learned potential)

C=[B-](C#[O+])[C:2]#[CH:1].CO/[C:3](Br)=C\[NH2:4] → C=[B-](C#[O+])/[CH:2]=[CH:1]/[C:3](Br)(C=[NH:4])OC (addition): broken N4–H5; formed C1–C3, C2–H5; ΔE = -34.9 ± 0.8 kcal/mol   barrier 32.8 ± 0.8 kcal/mol

C=[B-](C#[O+])[C:2]#[CH:1].CO/[C:3](Br)=C\[NH2:4] → C=[B-](C#[O+])[C:2](=[CH2:1])[C:3](Br)(C=[NH:4])OC (addition): broken N4–H5; formed C1–H5, C2–C3; ΔE = -36.5 ± 0.8 kcal/mol   barrier 33.9 ± 0.8 kcal/mol

C[Si@@]1([SiH3:2])[C@@H](F)N1C=[CH2:1] → C[Si@@]1([SiH2-:2])[C@@H](F)/[N+]1=C/[CH3:1] ([1,5] hydrogen shift): broken Si2–H3; formed C1–H3; ΔE = +28.9 ± 0.6 kcal/mol   barrier 35.7 ± 0.6 kcal/mol

C[Si@@:3]1([SiH3:4])[C@@H](F)[N:2]1C=[CH2:1] → C[Si:3](C(F)/[N:2]=C\[CH3:1])=[SiH2:4] (rearrangement): broken N2–Si3, Si4–H5; formed C1–H5; ΔE = +20.6 ± 0.6 kcal/mol   barrier 41.8 ± 0.6 kcal/mol

F[C@H]1[N:2](C=[CH2:1])[Si@@:3]1([SiH3])[CH3:4] → FC(/[N:2]=C/[CH3:1])[Si:3]([SiH3])=[CH2:4] (rearrangement): broken N2–Si3, C4–H5; formed C1–H5; ΔE = +18.5 ± 0.6 kcal/mol   barrier 45.7 ± 0.6 kcal/mol

F[C@H]1[N:2](C=[CH2:1])[Si@@:3]1([SiH3])[CH3:4] → FC(/[N:2]=C\[CH3:1])[Si:3]([SiH3])=[CH2:4] (rearrangement): broken N2–Si3, C4–H5; formed C1–H5; ΔE = +23.0 ± 0.6 kcal/mol   barrier 47.0 ± 0.6 kcal/mol

C=C[N:1]1[C@H](F)[Si@:2]1([SiH3])[CH3:3] → C=C[NH:1]C(F)[Si:2]([SiH3])=[CH2:3] (rearrangement): broken N1–Si2, C3–H4; formed N1–H4; ΔE = +22.6 ± 0.6 kcal/mol   barrier 62.2 ± 0.6 kcal/mol

N[C@H]1C=C[C@:1]([OH:2])([SH:3])S1 → NC1C=C[C:1](=[S:3])S1.[OH2:2] (loss of water): broken C1–O2, S3–H4; formed O2–H4; ΔE = -1.6 ± 0.6 kcal/mol   barrier 38.8 ± 0.6 kcal/mol

N[C@H]1C=C[C@@:1](S)([OH:2])[S:3]1 → NC(/C=C\[C:1](S)=[O:2])[SH:3] (rearrangement): broken C1–S3, O2–H4; formed S3–H4; ΔE = +1.9 ± 0.6 kcal/mol   barrier 44.5 ± 0.6 kcal/mol

N[C@H:1]1C=[CH:2][C@](O)(S)[S:3]1 → N/[CH:1]=C\[C@@H:2]1[C@](O)(S)[S:3]1 ([1,3] shift of a group): broken C1–S3; formed C2–S3; ΔE = +12.8 ± 0.6 kcal/mol   barrier 46.2 ± 0.6 kcal/mol

C#C[C@:1]1([NH2:2])N2C[C@@H]2C[O:3]1 → C#C[C:1](N1CC1C[OH:3])=[NH:2] (rearrangement): broken C1–O3, N2–H4; formed O3–H4; ΔE = +3.9 ± 0.6 kcal/mol   barrier 51.7 ± 0.6 kcal/mol

C#C[C@@:1]1([NH2:2])OC[C@H]2C[N:3]21 → C#C[C:1](OCC1C[NH:3]1)=[NH:2] (rearrangement): broken C1–N3, N2–H4; formed N3–H4; ΔE = +6.7 ± 0.6 kcal/mol   barrier 64.9 ± 0.7 kcal/mol

C#C[C@@:1]1([NH2:2])OC[C@H:3]2C[N:4]12 → C#C[C:1]1=[N:4]C[CH:3]([NH2:2])CO1 (rearrangement): broken C1–N2, C3–N4; formed N2–C3; ΔE = -17.0 ± 0.6 kcal/mol   barrier 72.5 ± 2.1 kcal/mol

C#C[C@@:1]1(N)[O:2][CH2:3][C@H:4]2C[N:5]12 → C#C/[C:1](N)=[N:5]\C/[CH:4]=[CH:3]\[OH:2] (rearrangement): broken C1–O2, C3–H6, C4–N5; formed O2–H6; ΔE = -14.5 ± 0.6 kcal/mol   barrier 72.8 ± 0.6 kcal/mol

C#[C:1][C@@:2]1(N)OC[C@H]2[CH2:3][N:4]21 → C#[C:1][CH2:3]C1CO[C:2](N)=[N:4]1 (rearrangement): broken C1–C2, C3–N4; formed C1–C3; ΔE = -33.8 ± 0.6 kcal/mol   barrier 73.0 ± 2.1 kcal/mol

C=[C:1]1C(=S)[CH:2]1N → C=[C:1]=C([S-])[CH:2]=[NH2+] (ring opening): broken C1–C2; ΔE = -10.6 ± 0.4 kcal/mol   barrier 7.3 ± 0.4 kcal/mol

C=[C:1]1C(=[S:2])[CH:3]1N → C=[C:1]=C1[S:2][CH:3]1N ([1,3] shift of a group): broken C1–C3; formed S2–C3; ΔE = -10.2 ± 0.4 kcal/mol   barrier 14.7 ± 0.4 kcal/mol

CC=[C:4]=[C:3](C)C[C:2](C(=N)N)=[CH2:1] → C/C=[C:4]1\[CH2:1][C@@:2]2(C(=N)N)C[C@:3]21C (rearrangement): formed C1–C4, C2–C3; ΔE = -2.4 ± 0.8 kcal/mol   barrier 34.1 ± 0.8 kcal/mol

C=C(CC(C)=C=CC)[C:1](=[NH:2])[NH2:3] → C=C(CC(C)=C=CC)[C:1]#[N:2].[NH3:3] (loss of ammonia): broken C1–N3, N2–H4; formed N3–H4; ΔE = +9.6 ± 0.8 kcal/mol   barrier 65.4 ± 0.8 kcal/mol

CC=C=C(CC(C(N)=[NH:3])=[CH2:1])[CH3:2] → CC=C=C1CC(=C(N)[NH2:3])[CH2:1][CH2:2]1 (rearrangement): broken C2–H4; formed C1–C2, N3–H4; ΔE = -4.8 ± 0.8 kcal/mol   barrier 77.0 ± 0.8 kcal/mol

C=C(CC(C)=[C:1]=[CH:2]C)C(=N)[NH2:3] → C=C1CC(C)=[CH:1][CH:2](C)[NH:3]C1=N (rearrangement): broken N3–H4; formed C1–H4, C2–N3; ΔE = -22.1 ± 0.8 kcal/mol   barrier 78.5 ± 0.8 kcal/mol

CC=C=C(C)C[C:2](C(=[NH:3])[NH2:4])=[CH2:1] → CC=C=C(C)C[CH:2]1C(=[NH:4])[NH:3][CH2:1]1 (rearrangement): broken N4–H5; formed C1–N3, C2–H5; ΔE = +12.0 ± 0.8 kcal/mol   barrier 88.5 ± 2.1 kcal/mol